Calculated reaction energies (gas phase, electronic energies; products apart, ions in contact; ±0.03 eV)

Start: C[C@@]1(N)CC[C@@](N)(F)C1=O
- CC1(N)CC=C(N)C1=O.F: energy change 0.36 eV  (loss of hydrogen fluoride)
- CC1(N)CCC(=N)C1=O.F: energy change 0.62 eV  (loss of hydrogen fluoride)
- C=C1CCC(N)(F)C1=O.N: energy change 0.72 eV  (loss of ammonia)
- C=CC(C)(N)/C(O)=C(/N)F: energy change 1.58 eV

Start: C/C(=C(\N)O)C(C)(C)[SiH2]O
- CC(C(N)=O)C(C)(C)[SiH2]O: energy change -1.18 eV
- CC1=C(N)O[SiH](O)C1(C)C.[H][H]: energy change -0.77 eV  (loss of hydrogen)
- CC(C)=C(C)C(N)=O.O[SiH3]: energy change 0.27 eV
- CC(C(=N)O)C(C)(C)[SiH2]O: energy change -0.52 eV  ([1,3] hydrogen shift)

Start: CBC(CO)CCNC
- C=CCCNC.CBO: energy change -1.00 eV
- C[BH-]1CC[NH+](C)C1CO: energy change 0.04 eV
- C[NH2+]CC1[BH-](C)C1CO: energy change 1.16 eV

Start: C=C=N/C=C\C=C
- C=C1CC=CC=N1: energy change -1.16 eV  (ring closure (ring of 6))
- C=C=C/C=N\C=C: energy change 0.36 eV  ([1,5] hydrogen shift)
- C=CC1C=NC1=C: energy change 0.22 eV  (ring closure (ring of 4))
- C=C=NC1C=CC1: energy change 0.59 eV  (ring closure (ring of 4))

Start: C#CC1C=C=CCS1
- C#C/C=C/C#C.C=S: energy change 0.84 eV  (retro-[4+2] cycloaddition)

Start: COC[OH+]Cc1ccccc1
- COCOCC1C=C[CH+]C=C1: energy change 0.80 eV  ([1,3] hydrogen shift)
- C=O.C[OH+]Cc1ccccc1: energy change -0.15 eV  (loss of formaldehyde)

Start: CCC1=C(C)NCC(=O)C1
- CCC1=C(C)[NH2+]CC([O-])=C1: energy change 1.50 eV  (hydrogen shift)
- CCC1=C(C)NC=C(O)C1: energy change 0.30 eV  ([1,3] hydrogen shift)
- C=N/C(C)=C(/CC)CC=O: energy change 0.94 eV
- C=C(CC)/C(C)=N\C.[C-]#[O+]: energy change 0.99 eV  (loss of carbon monoxide)

Start: CC1(C)CN1SC#N
- CC1(C)C=N1.N=C=S: energy change 0.57 eV
- C=NC(C)(C)N=C=S: energy change -1.17 eV
- C=C(C)CNSC#N: energy change -0.31 eV